Reactions found by calculation (electronic energies, gas phase; products apart; machine-learned potential)

reactant: CC1[C:1](C)=C(N)[O:2][CH2:3]1
product: C[C@H]1[C@@:1](C)(C(N)=[O:2])[CH2:3]1
bonds: broken O2–C3; formed C1–C3
barrier: 206 ± 9 kJ/mol
reaction energy: -41 ± 2 kJ/mol

reactant: CC1=C(N)[O:1][CH2:2][CH:3]1C
product: CC(C(N)=[O:1])=[C:3](C)[CH3:2]
bonds: broken O1–C2, C3–H4; formed C2–H4
barrier: 256 ± 2 kJ/mol
reaction energy: -62 ± 2 kJ/mol

reactant: CC1=[C:1]([NH2:2])[O:3]CC1C
product: CC(C(C)C[OH:3])=[C:1]=[NH:2]
bonds: broken C1–O3, N2–H4; formed O3–H4
barrier: 282 ± 2 kJ/mol
reaction energy: +87 ± 2 kJ/mol

reactant: CC1=C(N)[O:1][CH2:2][CH:3]1[CH3:4]
product: C/C(C(N)=[O:1])=[CH:3]/[CH2:2][CH3:4]
bonds: broken O1–C2, C3–C4; formed C2–C4
barrier: 292 ± 2 kJ/mol
reaction energy: -57 ± 2 kJ/mol

reactant: CC(N)NC/[C:4](O)=C\[S:3][NH:2][CH3:1]
product: C[C@@H](N)NC[C@H:4](O)C=[S:3].[CH2:1]=[NH:2]
bonds: broken C1–H5, N2–S3; formed C4–H5
barrier: 198 ± 3 kJ/mol
reaction energy: +78 ± 3 kJ/mol

reactant: CNS/[CH:1]=C(\CNC(C)N)[OH:2]
product: CNS[CH2:1]C(CNC(C)N)=[O:2]
bonds: broken O2–H3; formed C1–H3
barrier: 251 ± 3 kJ/mol
reaction energy: -29 ± 3 kJ/mol

reactant: CNS/C=C(/O)C[NH:1][CH:2](C)[NH2:3]
product: CNS/C=C(/O)C/[N:1]=[CH:2]\C.[NH3:3]
bonds: broken N1–H4, C2–N3; formed N3–H4
barrier: 278 ± 3 kJ/mol
reaction energy: +59 ± 3 kJ/mol

reactant: CC(N)NC/C(O)=[CH:3]\[S:2][NH:1]C
product: CC(N)NCC(O)=[CH2:3].C[N:1]=[S:2]
bonds: broken N1–H4, S2–C3; formed C3–H4
barrier: 286 ± 3 kJ/mol
reaction energy: +161 ± 9 kJ/mol

reactant: CNS/[CH:1]=[C:2](\CNC(C)N)[OH:3]
product: CNS[C:1]#[C:2]CNC(C)N.[OH2:3]
bonds: broken C1–H4, C2–O3; formed O3–H4
barrier: 327 ± 3 kJ/mol
reaction energy: +141 ± 3 kJ/mol

reactant: CNS/C=[C:1](/[OH:2])[CH2:3]NC(C)N
product: CC(N)N[CH3:3].CNSC=[C:1]=[O:2]
bonds: broken C1–C3, O2–H4; formed C3–H4
barrier: 404 ± 3 kJ/mol
reaction energy: +85 ± 3 kJ/mol

reactant: CN1SC[C@@H]1[C@:1](C=O)([NH2:2])[OH:3]
product: CN1SCC1[C:1](C=O)=[O:3].[NH3:2]
bonds: broken C1–N2, O3–H4; formed N2–H4
barrier: 156 ± 3 kJ/mol
reaction energy: +71 ± 3 kJ/mol

reactant: N[C@@](O)(C=O)[C@H]1C[S:3][N:2]1[CH3:1]
product: N[C@@](O)(C=O)[C@@H](C[SH:3])[N:2]=[CH2:1]
bonds: broken C1–H4, N2–S3; formed S3–H4
barrier: 184 ± 9 kJ/mol
reaction energy: -50 ± 3 kJ/mol

reactant: CN1SC[C@@H]1[C@:1](C=O)([NH2:2])[OH:3]
product: CN1SCC1[C:1](C=O)=[NH:2].[OH2:3]
bonds: broken C1–O3, N2–H4; formed O3–H4
barrier: 254 ± 3 kJ/mol
reaction energy: +81 ± 3 kJ/mol

reactant: CN1SC[C@@H]1[C@:1](N)([OH:2])[CH:3]=O
product: CN1SCC1[C:1](N)=[C:3]=O.[OH2:2]
bonds: broken C1–O2, C3–H4; formed O2–H4
barrier: 282 ± 3 kJ/mol
reaction energy: +101 ± 3 kJ/mol

reactant: CN1S[CH2:1][C@@H:2]1[C@@:3](N)(C=O)[OH:4]
product: CN1S[CH2:1][C@@:3](N)(C=O)[C@@H:2]1[OH:4]
bonds: broken C1–C2, C3–O4; formed C1–C3, C2–O4
barrier: 335 ± 3 kJ/mol
reaction energy: -58 ± 3 kJ/mol